Ring opening, calculated (gas phase, electronic energies; closed-shell steps only; machine-learned potential)

(barrier, reaction energy; kcal/mol)
NC1CC=C1C(N)(N)O>>C=C/C(=C/N)C(N)(N)O  24.2 ± 0.6  -12.2 ± 0.6
CC1NN1N1ON1O>>CC1NN1/[N+]([O-])=N/O  28.4 ± 2.1  -43.2 ± 0.6
C[C@@H]1N2OC(=S)[C@@]1(C)[C@H]2F>>C/C=[N+]1\OC([S-])=C(C)C1F  36.1 ± 2.1  13.8 ± 0.7
CC(=S)/N=N/C1=C[C@@H]2C[C@H]12>>CC(=S)/N=N/C1=CCC=C1  22.9 ± 2.2  -44.6 ± 0.7
CCC1(C)CNC=C1C>>C=[NH+][CH-]/C(C)=C(/C)CC  76.8 ± 2.1  42.2 ± 0.6
CC1=CCSC(S)=C1>>C=C/C(C)=C\C(=S)S  28.5 ± 0.6  15.6 ± 0.6
N#CN1NO1>>N#C/N=[NH+]\[O-]  21.0 ± 2.1  -52.9 ± 0.4
N[C@@H]1C=C(F)[C@@]1(Cl)C(=O)F>>N/C=C\C(F)=C(\Cl)C(=O)F  22.7 ± 0.7  -16.7 ± 0.7
CNC1N=C=C(C)N1C>>C/N=C(\C)[C]/N=C\NC  12.3 ± 0.6  -5.0 ± 0.6